Isomers, calculated energies in kcal/mol (electronic energies, gas phase; best shapes found)

C=C=N/C(C)=C(\C)C=C1CC1 < C=C=NC(=C)C(C)C=C1CC1 < C=C=NC(C)(C=C)C=C1CC1 < C=C/N=C(\C)C(C=C)C1=CC1 < C=C=N[C@@]1(C)[C@@H](C)[C@@H]1C1=CC1 < C=C=N[C@@H](C)[C@@H](C)C=C1C=C1
0, 8 ± 1, 11 ± 1, 16 ± 1, 25 ± 1, 27 ± 1

---

[SiH3]O[C@@H]1NCNC[C@H]1CCl < NCNC/C(=C/O[SiH3])CCl < NCN1C[C@@H](CCl)[C@@H]1O[SiH3]
0, 19 ± 1, 20 ± 1

---

CS/C=C\C(C)=N\S < CS/C=C\C(C)=[NH+]\[S-] < CSC1C=C(C)N1S < CSC=C=C(C)NS
0, 3 ± 1, 19 ± 1, 23 ± 1

---

C#CP(Br)CCS < C#CP(CS)CBr < C#CP(=C)(Br)CS < BrCP1#CCSC1 < C#C[PH]1(CBr)CS1 < C=P(=C=CBr)CS
0, 15 ± 1, 26 ± 1, 43 ± 1, 44 ± 1, 52 ± 1

---

CC(F)(Br)C#N ≈ N#CC(F)CBr < CC1(F)N=C1Br < CC1(Br)N=C1F < CC(F)=C=NBr < CC(Br)=C=NF
0, 0, 29 ± 1, 35 ± 1, 43 ± 1, 68 ± 1

---

SCC1(Cl)CCSCC1 < C[C@H]1C[C@](S)(Cl)CCS1 < C[C@@H]1SCC[C@]1(Cl)CS < C[C@@H]1SC[C@@H](Cl)[C@H]1CS < C=CC(Cl)(CS)CCS
0, 1 ± 1, 2 ± 1, 3 ± 1, 24 ± 1

---

CC1(C)C[C@@H](O)C[C@@]1(C)Cl < CC(C)(Cl)C(C)(C)CC=O < CC(C)(Cl)C(C)(C)/C=C/O
0, 10 ± 1, 17 ± 1

---

C[C@H]1[SiH2]C=C[C@@H]1CO < C[C@H]1[SiH2]C[C@@H]1/C=C/O < C[C@@]12[SiH2]C[C@@H]1[C@@H]2CO
0, 14 ± 1, 21 ± 1

---

C[C@@H]1C[C@@](C)(F)C[C@H](F)O1 < C[C@H]1C[C@H](F)O[C@H](C)[C@H]1F < C/C=C/[C@@](C)(F)C[C@@H](O)F ≈ C=CC[C@@](C)(F)C[C@@H](O)F < C[C@@H](O)C[C@@](C)(F)/C=C/F
0, 7 ± 1, 15 ± 1, 15 ± 1, 24 ± 1

---

S/N=C1/OCCC1Br < BrC1C=NSOCC1 < S=N[C@@H]1OCC[C@H]1Br < [S-]N[C@@H]1[O+]=CC[C@H]1Br
0, 11 ± 2, 24 ± 2, 46 ± 2